Calculated reactions, lowest barriers found (gas phase, no zero-point energy; relative to separate molecules; ±4 kJ/mol)

reactant: C=CC(O)SP.N#COC1CS1
product: N=C(C/C=C(\O)SP)OC1CS1
barrier: 142 kJ/mol
reaction energy: -158 kJ/mol

reactant: C=CC(O)SP.N#COC1CS1
product: C=C[C@H](OC(=N)O[C@@H]1CS1)SP
barrier: 187 kJ/mol
reaction energy: -113 kJ/mol

reactant: C=CC(O)SP.N#COC1CS1
product: C=C[C@H](O)SP/N=C/O[C@H]1CS1
barrier: 254 kJ/mol
reaction energy: -140 kJ/mol

reactant: C=CC(O)SP.N#COC1CS1
product: C=C[C@](O)(SP)C(=N)O[C@@H]1CS1
barrier: 324 kJ/mol
reaction energy: -121 kJ/mol

reactant: C=CC(O)SP.N#COC1CS1
product: C[C@H]([C@H](O)SP)[C@@]1(OC#N)CS1
barrier: 326 kJ/mol
reaction energy: -125 kJ/mol